[3+2] cycloaddition, calculated (gas phase, no zero-point energy; relative to separate molecules; machine-learned potential)

barrier, reaction energy in kJ/mol
C=[N+]=[N-].COC(=O)/C=C/C(=O)O | COC(=O)/C=C/C1(O)N=NCO1 | 126 ± 4 | -25 ± 4
C=[N+]=[N-].COC(=O)/C=C\C(=O)O | COC(=O)/C=C\C1(O)N=NCO1 | 135 ± 4 | -40 ± 4
COC/C=C/C(=O)OC.[N-]=[N+]=N | COC[C@H]1N=NN[C@@H]1C(=O)OC | 94 ± 4 | -98 ± 4
C#[N+][O-].CC#C/C=C/C(=O)OC | CC#C[C@H]1ON=C[C@@H]1C(=O)OC | 50 ± 4 | -158 ± 4
C=CC(=O)OC.C=[O+][O-] | COC(=O)C1COOC1 | -12 ± 2 | -265 ± 2
C=[O+][O-].COC(=O)/C=C/C(C)C | COC(=O)[C@H]1OOC[C@@H]1C(C)C | -9 ± 2 | -251 ± 2
C#C/C=C/C(=O)OC.C=[O+][O-] | COC(=O)/C=C/C1=COOC1 | 8 ± 2 | -341 ± 2
C=CC(=O)OC.C=[N+](C)[O-] | COC(=O)C1CON(C)C1 | 33 ± 3 | -124 ± 3
C#[N+][O-].COC(=O)/C=C\C#N | COC(=O)/C=C\c1ncno1 | 66 ± 3 | -218 ± 3
C=[N+](C)[O-].COC(=O)/C=C/C(N)=O | COC(=O)/C=C/C1(N)OCN(C)O1 | 75 ± 4 | -13 ± 4
C=[N+]=[N-].COC(=O)/C=C\O | COC1(/C=C\O)N=NCO1 | 159 ± 3 | +4 ± 3
COC(=O)/C=C/C(C)=O.O=[N+]([O-])O | COC(=O)[C@H]1ON(O)O[C@@H]1C(C)=O | 116 ± 4 | -17 ± 4
C#[N+][O-].COC(=O)/C=C/Oc1ccccc1 | COC1(/C=C/Oc2ccccc2)OC=NO1 | 104 ± 5 | -85 ± 5
C#[N+][O-].COC(=O)/C=C/OC(C)=O | COC(=O)[C@H]1C=NO[C@@H]1OC(C)=O | 56 ± 4 | -193 ± 4
COC(=O)/C=C/O.O=[N+]([O-])O | COC(=O)[C@H]1ON(O)O[C@@H]1O | 138 ± 3 | -25 ± 3